Lowest calculated barriers found (gas phase, electronic energies; products apart; closed-shell steps only; machine-learned potential)

C/C=C1/CCCP1F
  C=CC1=PCCC1.F   energy change 141 ± 2 kJ/mol   activation energy 303 ± 2 kJ/mol
  C=CC/C(CC)=P\F   energy change 88 ± 2 kJ/mol   activation energy 352 ± 2 kJ/mol
  C=CP(F)C(=C)CC   energy change 88 ± 2 kJ/mol   activation energy 365 ± 9 kJ/mol
  C=C/C(CCC)=P/F   energy change 73 ± 2 kJ/mol   activation energy 383 ± 2 kJ/mol

* * *

C=C=C(CCCO)SCN
  C=CC(=S)CCCO.C=N   energy change 30 ± 3 kJ/mol   activation energy 154 ± 3 kJ/mol
  C=C=C(S)CCCO.C=N   energy change 98 ± 3 kJ/mol   activation energy 170 ± 3 kJ/mol
  C=C(CN)C(=S)CCCO   energy change -63 ± 3 kJ/mol   activation energy 191 ± 3 kJ/mol
  C=CCO.CC#CSCN   energy change 99 ± 3 kJ/mol   activation energy 253 ± 3 kJ/mol
  C=C=C(CCCO)[NH2+]C[S-]   energy change 122 ± 3 kJ/mol   activation energy 260 ± 3 kJ/mol
  C=C=C(CC=C)SCN.O   energy change 64 ± 3 kJ/mol   activation energy 299 ± 3 kJ/mol